Addition, calculated (gas phase, no zero-point energy; relative to separate molecules)

barrier in kcal/mol
- C#C/C=C\C(C)=O.[CH2-][S+](C)C → C/C([O-])=C/C=C=CC[S+](C)C: 10.6 ± 0.9
- CB1SC1C=O.CC(S)C#CS → CB1S[C@@H]1[C@@H](O)C(=C=S)[C@@H](C)S: 12.8 ± 0.8
- C#CSSSC.C=CC(N)CO → CSSS/C=C/C/C=C(/N)CO: 30.8 ± 0.8
- SN1CCSC1.SN=C1CCC1 → C1CC(/N=[SH]/SN2CCSC2)C1: 35.7 ± 2.2
- ClCC1=CON1.O=CBr → ClCC1=NOC1OCBr: 39.5 ± 0.7
- C=C/N=C(/C)F.CC(N)O → C=CN[C@@](C)(F)N[C@H](C)O: 45.2 ± 0.7
- C=CC(=O)C#N.CCP(Cl)SN → N#C/C(O)=C/CCCP(Cl)SN: 50.6 ± 0.8